Calculated reaction energies (gas phase, electronic energies; relative to separate molecules; closed-shell steps only; ±0.8 kcal/mol)

reactant: CNC1CCP1.NOC/C=C/S
product: CN([C@H](CS)CON)[C@@H]1CCP1
reaction energy: -18.5 kcal/mol